Computed reactions, easiest found (electronic energies, gas phase; products apart, ions in contact; from a machine-learned potential, ±0.02 eV)

From N[C@@H](S)[C@@]1(O)CC1=O
- C=C(O)C(=O)C(N)S: activation energy 0.45 eV, ΔE = -1.39 eV
- [NH3+][C@@H]([S-])[C@@]1(O)CC1=O: activation energy 1.41 eV, ΔE = 0.80 eV  ([1,3] hydrogen shift)
- C=C(O)C(N)S.[C-]#[O+]: activation energy 1.46 eV, ΔE = -0.99 eV  (retro-[2+1] cycloaddition)
- [NH3+]C([S-])C(=O)CC=O: activation energy 1.55 eV, ΔE = -0.84 eV
- N=CC1(O)CC1=O.S: activation energy 1.61 eV, ΔE = 0.72 eV  (loss of hydrogen sulfide)
- N[C@H]1S[C@]2(O)C[C@]12O: activation energy 2.03 eV, ΔE = -0.26 eV
- C[C@@]1(O)C(=O)N[C@H]1S: activation energy 2.18 eV, ΔE = -1.58 eV

---

From F[C@@H]1OC2=CC[C@H]1C=C2
- C=CC1=CC=CC(F)O1: activation energy 0.81 eV, ΔE = -2.28 eV  (ring opening)
- F[C@@H]1OC2=C[C@H]3[C@@H]1C[C@@H]23: activation energy 1.59 eV, ΔE = 0.99 eV  (ring closure (ring of 4))
- C1=CC=CCC=1.O=CF: activation energy 1.63 eV, ΔE = -0.03 eV  (retro-[4+2] cycloaddition)

---

From CNC(O)(Cl)C(C)=O
- CNC(=O)C(C)=O.Cl: activation energy 0.23 eV, ΔE = -0.23 eV  (loss of hydrogen chloride)
- C[NH2+]C(=O)C(C)=O.[Cl-]: activation energy 1.53 eV, ΔE = 0.34 eV  (loss of chloride)
- C/C(O)=C(/O)Cl.C=N: activation energy 3.08 eV, ΔE = 1.64 eV
- C=C(O)C(O)(Cl)NC: activation energy 3.38 eV, ΔE = 0.72 eV  ([1,3] hydrogen shift)